Calculated reactions and barriers (gas phase, electronic energies; reactants and products apart; closed-shell steps only)

C=C(C)/[C:1](=N/[SH:3])[Br:2]>>C=C(C)[C:1]#[N+][S-:3].[BrH:2]
broken C1–Br2, S3–H4; formed Br2–H4
reaction energy 0.98 ± 0.02 eV; activation energy 1.17 ± 0.02 eV

CC(/C(Br)=[N:2]/S)=[CH2:1]>>CC1=C(Br)[N:2](S)[CH2:1]1
formed C1–N2
reaction energy 1.03 ± 0.02 eV; activation energy 2.06 ± 0.02 eV

* * *

C[CH:4](C=[CH2:3])OP.F[C:1](F)=[S:2]>>C/[C:4](=C\[CH2:3][S:2][CH:1](F)F)OP
broken C4–H5; formed C1–H5, S2–C3
reaction energy -0.73 ± 0.03 eV; activation energy 1.36 ± 0.03 eV

CC(OP)[CH:4]=[CH2:3].F[C:1](=S)[F:2]>>C[C@@H](OP)[C@H:4]([F:2])[CH2:3][C:1](F)=S
broken C1–F2; formed C1–C3, F2–C4
reaction energy -1.01 ± 0.03 eV; activation energy 1.93 ± 0.03 eV

* * *

CS[C:2](C(C)(CF)[NH2:3])=[CH2:1]>>CS[C@:2]1([CH3:1])[C@@](C)(CF)[NH:3]1
broken N3–H4; formed C1–H4, C2–N3
reaction energy 0.43 ± 0.03 eV; activation energy 3.19 ± 0.03 eV

CS[C:2](C(C)(CF)[NH2:3])=[CH2:1]>>CS[C@@:2]1([CH3:1])[C@@](C)(CF)[NH:3]1
broken N3–H4; formed C1–H4, C2–N3
reaction energy 0.46 ± 0.03 eV; activation energy 3.21 ± 0.03 eV

C=C(SC)[C:1](CF)([CH3:2])[NH2:3]>>C=C(SC)[C:1](CF)=[CH2:2].[NH3:3]
broken C1–N3, C2–H4; formed N3–H4
reaction energy 0.76 ± 0.03 eV; activation energy 3.41 ± 0.03 eV

CC(N)(CF)[C:2](=[CH2:1])[S:3]C>>CC(N)(CF)[C:2]#[CH:1].C[SH:3]
broken C1–H4, C2–S3; formed S3–H4
reaction energy 1.65 ± 0.03 eV; activation energy 3.58 ± 0.03 eV

CC(N)(CF)C(S[CH3:2])=[CH2:1]>>CC(N)(CF)/C(=[S+]/[CH2-:2])[CH3:1]
broken C2–H3; formed C1–H3
reaction energy 1.38 ± 0.03 eV; activation energy 3.59 ± 0.09 eV

C=[C:1](SC)[C:2](C)(CF)[NH2:3]>>C=[CH:1]SC.C[C:2](CF)=[NH:3]
broken C1–C2, N3–H4; formed C1–H4
reaction energy 0.80 ± 0.03 eV; activation energy 3.61 ± 0.03 eV

* * *

BrCC[C:3]1=[CH:4]C1.C=C=[C:1]=C1C[NH:2]1>>C=C=[C:1](C1=[N:2]C1)[C@@H:4]1C[C@H:3]1CCBr
broken N2–H5; formed C1–C4, H5–C3
reaction energy -2.91 ± 0.04 eV; activation energy 0.59 ± 0.04 eV

* * *

CO/[C:1](F)=N\[OH:2].OCO[N:4]=[CH2:3]>>CO[C:1](F)(N=[O:2])[N:4](OCO)[CH3:3]
broken O2–H5; formed C1–N4, H5–C3
reaction energy 0.11 ± 0.03 eV; activation energy 1.92 ± 0.03 eV

* * *

CCC/C(C(=[S:2])[CH:3]=O)=[CH:1]\C>>CCC/C(=C1\[S:2][C:3]1=O)[CH2:1]C
broken C3–H4; formed C1–H4, S2–C3
reaction energy 0.21 ± 0.03 eV; activation energy 1.90 ± 0.03 eV

CCC/C(=C\[CH3:1])C(C=O)=[S:2]>>CCC/C(C=[CH2:1])=C(\C=O)[SH:2]
broken C1–H3; formed S2–H3
reaction energy -0.04 ± 0.03 eV; activation energy 2.22 ± 0.03 eV

C/C=C(/C(=S)[CH:2]=[O:3])[CH2:1]CC>>C/C=C1/C(=S)[CH2:2][O:3][CH:1]1CC
broken C1–H4; formed C1–O3, C2–H4
reaction energy -0.12 ± 0.03 eV; activation energy 3.47 ± 0.09 eV

* * *

BrC1=C[CH:1]2CC1=C[PH:2]2>>BrC1=C(C=[PH:2])C[CH:1]=C1
broken C1–P2
reaction energy -2.16 ± 0.02 eV; activation energy 0.40 ± 0.02 eV

BrC1=[CH:1]C2CC1=C[PH:2]2>>BrC1=C2C=[P:2]C(C2)[CH2:1]1
broken P2–H3; formed C1–H3
reaction energy -0.21 ± 0.02 eV; activation energy 1.39 ± 0.03 eV

* * *

CCS[C@H:1]1[CH2:2][C@@H:3]1N=[C:4]=S>>CCS/[CH:1]=[CH:2]/[CH:3]=N\[CH:4]=S
broken C1–C3, C2–H5; formed C4–H5
reaction energy 0.28 ± 0.03 eV; activation energy 2.80 ± 0.03 eV

CCS[C@H:1]1[CH2:2][C@@H:3]1N=[C:4]=S>>CCS[C:1](=[CH2:2])/[CH:3]=N\[CH:4]=S
broken C1–H5, C2–C3; formed C4–H5
reaction energy 0.42 ± 0.03 eV; activation energy 3.05 ± 0.03 eV

CCS[C@H:1]1[CH2:2][C@@H:3]1N=C=S>>CCS/[CH:1]=[C:3](\N=C=S)[CH3:2]
broken C1–C2, C3–H4; formed C2–H4
reaction energy -0.58 ± 0.03 eV; activation energy 3.19 ± 0.09 eV

CCS[C@H:1]1C[C@@H:2]1[N:3]=C=S>>CCS[C:1]1=[CH:2]C1.S=C=[NH:3]
broken C1–H4, C2–N3; formed N3–H4
reaction energy 1.82 ± 0.03 eV; activation energy 3.88 ± 0.03 eV

* * *

CC(=O)[C@@H]1C[NH:1][C@:2]1(C#CCl)[F:3]>>CC(=O)C1C[N:1]=[C:2]1C#CCl.[FH:3]
broken N1–H4, C2–F3; formed F3–H4
reaction energy 0.50 ± 0.03 eV; activation energy 1.80 ± 0.03 eV

CC(=[O:1])[C@@H:2]1CN[C@@:3]1(F)C#[C:4]Cl>>C/C1=[CH:2]\CN[C:3](F)=C=[C:4](Cl)[O:1]1
broken C2–C3; formed O1–C4
reaction energy 0.66 ± 0.03 eV; activation energy 2.14 ± 0.03 eV

CC(=O)[C@@H]1C[NH:1][C@@]1(F)C#[C:2]Cl>>CC(=O)C1C[NH+:1]2C1(F)[C-]=[C:2]2Cl
formed N1–C2
reaction energy 2.00 ± 0.03 eV; activation energy 2.37 ± 0.03 eV

CC(=[O:1])[C@@H:2]1CN[C@@]1(F)C#CCl>>C/C([OH:1])=[C:2]1\CNC1(F)C#CCl
broken C2–H3; formed O1–H3
reaction energy 0.46 ± 0.03 eV; activation energy 2.99 ± 0.03 eV

* * *

C=C[B:1](C)[C:2](C)=[NH:3]>>C=C[B:1](C)[NH:3][C:2]C
broken B1–C2; formed B1–N3
reaction energy 0.70 ± 0.02 eV; activation energy 0.99 ± 0.02 eV

C=C[B:1](C)[C:2](C)=[NH:3]>>C=C[BH:1]C.C[C:2]#[N:3]
broken B1–C2, N3–H4; formed B1–H4
reaction energy 0.46 ± 0.02 eV; activation energy 1.85 ± 0.02 eV

CB(C=[CH2:1])C(C)=[NH:2]>>C[B-]1=C[CH2:1][NH+:2]=C1C
formed C1–N2
reaction energy -0.24 ± 0.02 eV; activation energy 1.90 ± 0.02 eV

C=[CH:1][B:2](C)C(C)=[NH:3]>>C=[CH2:1].CC1=[N:3][B:2]1C
broken C1–B2, N3–H4; formed C1–H4, B2–N3
reaction energy 0.80 ± 0.02 eV; activation energy 2.20 ± 0.02 eV

CB(C(C)=[NH:3])[CH:2]=[CH2:1]>>CB1C(C)=[N:3][CH2:1][CH2:2]1
broken N3–H4; formed C1–N3, C2–H4
reaction energy -0.67 ± 0.02 eV; activation energy 3.39 ± 0.02 eV

* * *

CC(=[O:1])[C@@:2]1(Cl)N(C)[C@H](C)[C@H:3]1[OH:4]>>C/C([OH:1])=[C:2](\Cl)N(C)C(C)[CH:3]=[O:4]
broken C2–C3, O4–H5; formed O1–H5
reaction energy 0.18 ± 0.03 eV; activation energy 1.30 ± 0.03 eV

CC(=O)[C@:1]1([Cl:2])[C@H](O)[C@@H:3](C)[N:4]1C>>CC(=O)/[C:1]([C@H](O)[C@@H:3](C)[Cl:2])=[N:4]\C
broken C1–Cl2, C3–N4; formed Cl2–C3
reaction energy -0.28 ± 0.03 eV; activation energy 2.82 ± 0.03 eV

CC(=O)[C@]1(Cl)[C@H](O)[C@@H:1]([CH3:2])[N:3]1C>>CC(=O)[C@](Cl)([C@H](O)[CH:1]=[CH2:2])[NH:3]C
broken C1–N3, C2–H4; formed N3–H4
reaction energy -0.07 ± 0.03 eV; activation energy 3.28 ± 0.03 eV

CC(=O)[C@@:1]1(Cl)N(C)[C@H](C)[C@H:2]1[OH:3]>>CC(=O)[C@@H:1](Cl)N(C)[C@H](C)[CH:2]=[O:3]
broken C1–C2, O3–H4; formed C1–H4
reaction energy -0.19 ± 0.03 eV; activation energy 3.56 ± 0.03 eV

CC(=O)[C@@]1(Cl)N(C)[C@H:3](C)[C@H:1]1[OH:2]>>CC(=O)C1(Cl)N(C)[C:3](C)=[CH:1]1.[OH2:2]
broken C1–O2, C3–H4; formed O2–H4
reaction energy 0.88 ± 0.03 eV; activation energy 3.76 ± 0.03 eV

* * *

C=C[C@@H](C)N(C)[C@H](C)[O:1][CH2:2][CH3:3]>>C=C[C@@H](C)N(C)[C@H](C)[OH:1].[CH2:2]=[CH2:3]
broken O1–C2, C3–H4; formed O1–H4
reaction energy 0.79 ± 0.03 eV; activation energy 3.34 ± 0.03 eV

CCO[C@@H](C)N([C@H](C)[CH:2]=[CH2:1])[CH3:3]>>CCO[C@@H](C)N1[C@H](C)[CH2:2][CH2:1][CH2:3]1
broken C3–H4; formed C1–C3, C2–H4
reaction energy -0.80 ± 0.03 eV; activation energy 4.20 ± 0.03 eV